Lowest calculated barriers found (electronic energies, gas phase; reactants and products apart; closed-shell steps only; from a machine-learned potential)

reaction, barrier, reaction energy (kcal/mol)
CC1=C(F)C(C)C(=O)CPO1 >> CC1=[O+][P-]CC(=O)[C@H](C)[C@H]1F  40.4 ± 0.8  27.4 ± 0.8
CC1=C(F)C(C)C(=O)CPO1 >> C=PO/C(C)=C(/F)C(C)C=O  67.9 ± 0.8  20.3 ± 0.8
CC1=C(F)C(C)C(=O)CPO1 >> C=C=C(F)C(C)C(=O)CPO  82.8 ± 0.8  27.2 ± 0.8
O=C(/C=C(/F)Br)CO >> OCC1=CC(F)(Br)O1  49.2 ± 0.6  22.5 ± 0.6
O=C(/C=C(/F)Br)CO >> O=C/C(O)=C\C(F)Br  57.9 ± 0.6  -4.9 ± 0.6
O=C(/C=C(/F)Br)CO >> C=O.O=C=CC(F)Br  64.5 ± 0.6  22.7 ± 0.6
O=C(/C=C(/F)Br)CO >> OCC(O)=C=C(F)Br  66.5 ± 0.6  27.2 ± 0.6
O=C(/C=C(/F)Br)CO >> O/C=C(O)\C=C(\F)Br  69.3 ± 0.6  13.7 ± 0.6
O=C(/C=C(/F)Br)CO >> O=C1CO[C@H]1[C@H](F)Br  80.7 ± 0.6  10.3 ± 0.6
C[C@H]1CCC[C@H]1[C@H](C)F >> C=C[C@@H]1CCC[C@@H]1C.F  61.4 ± 0.6  17.4 ± 0.6
C[C@H]1CCC[C@H]1[C@H](C)F >> CCCC(C)/C=C(/C)F  93.2 ± 2.1  13.5 ± 0.6
C/C=C1/C(N)CN1O >> C[C@H](O)C1=NC[C@H]1N  46.4 ± 0.6  -35.5 ± 0.6
CCOCSCC=O >> CCOC.O=CC=S  64.5 ± 0.6  26.8 ± 0.6
CCOCSCC=O >> CCOCS/C=C/O  67.9 ± 0.6  9.2 ± 0.6
CCOCSCC=O >> C=C.O=CCSCO  73.7 ± 0.6  18.2 ± 0.6
CCOCSCC=O >> C=C=O.CCOCS  77.4 ± 2.1  20.8 ± 0.6
CCOCSCC=O >> CSCOCCC=O  94.8 ± 0.6  2.7 ± 0.6
N/C=C\B1CC1.O=C1C(F)=C1S >> N/C=C\B1CCC1(F)C(S)=C=O  7.2 ± 0.8  -63.9 ± 0.8